Computed reactions and their energies (gas phase, electronic energies; products apart; closed-shell steps only; ±0.6 kcal/mol)

Reactions of COC1(O)C=C(N)N1
- COC(=O)C=C(N)N: reaction energy -48.7 kcal/mol
- CO/C(O)=C\C(=N)N: reaction energy -20.1 kcal/mol
- CO.NC1=CC(=O)N1: reaction energy +1.6 kcal/mol
- C=C(N)NC(=O)OC: reaction energy -42.0 kcal/mol
- COC1(O)C=C([NH-])[NH2+]1: reaction energy +22.2 kcal/mol

Reactions of OC1(O)CC=NNC1
- O.O=C1CC=NNC1: reaction energy +10.5 kcal/mol
- C=CNNCC(=O)O: reaction energy +6.1 kcal/mol
- O.OC1=CC=NNC1: reaction energy +16.4 kcal/mol
- OC1(O)CC=[NH+][N-]C1: reaction energy +20.6 kcal/mol
- C/C=N\NCC(=O)O: reaction energy -2.4 kcal/mol
- OC1(O)C[C]NNC1: reaction energy +39.7 kcal/mol